Lowest calculated barriers found (gas phase, no zero-point energy; reactants and products apart; from a machine-learned potential)

C=C=CS.O=CO

| product | barrier (kJ/mol) | reaction energy (kJ/mol) |
|---|---|---|
| C=C(C=S)C(O)O | 115 ± 2 | -74 ± 2 |
| C=CC(S)OC=O | 131 ± 2 | -104 ± 2 |
| C=C(CS)OC=O | 137 ± 2 | -108 ± 2 |
| C/C(=C/S)OC=O | 159 ± 2 | -123 ± 2 |
| OC(O)CC#CS | 165 ± 2 | -10 ± 2 |
| C=C(C=S)OCO | 193 ± 2 | -32 ± 2 |

CC(CS)/C(F)=C/O

| product | barrier (kJ/mol) | reaction energy (kJ/mol) |
|---|---|---|
| C/C=C(/F)CO.C=S | 193 ± 2 | 132 ± 2 |
| C[C@@H]1CS[C@H](O)[C@H]1F | 220 ± 9 | -70 ± 2 |
| C[C@@H]1CS[C@@H](O)[C@H]1F | 222 ± 9 | -74 ± 2 |
| C[C@@H]1CS[C@@H](O)[C@@H]1F | 238 ± 9 | -76 ± 2 |
| CC(C=C=O)CS.F | 271 ± 2 | 22 ± 2 |
| C=C(C)/C(F)=C/O.S | 327 ± 2 | 67 ± 2 |
| C[C@@H]1C[C@]1(F)[C@H](O)S | 333 ± 2 | 38 ± 2 |
| CC(=C=CO)CS.F | 336 ± 2 | 109 ± 2 |
| C=S.CC/C(F)=C/O | 344 ± 2 | 115 ± 2 |

C=C=C[SiH3].N

| product | barrier (kJ/mol) | reaction energy (kJ/mol) |
|---|---|---|
| C=C=C[SiH2]N.[H][H] | 181 ± 2 | -33 ± 1 |
| C=[C-]C([NH3+])[SiH3] | 225 ± 2 | 211 ± 2 |

C=C=CCF.FB(F)F

| product | barrier (kJ/mol) | reaction energy (kJ/mol) |
|---|---|---|
| FC/C=C(/F)CB(F)F | 142 ± 3 | 19 ± 3 |
| C=C(F)C(CF)B(F)F | 148 ± 3 | 26 ± 3 |

O=C(F)C1=CCC1Cl

| product | barrier (kJ/mol) | reaction energy (kJ/mol) |
|---|---|---|
| C=C/C(=C/Cl)C(=O)F | 133 ± 2 | -14 ± 2 |
| Cl.O=C(F)C1=CC=C1 | 290 ± 2 | 215 ± 2 |
| F.O=C=C1C=CC1Cl | 340 ± 2 | 151 ± 2 |
| O/C(F)=C1/C=CC1Cl | 369 ± 2 | 99 ± 2 |
| O/C(F)=C1\C=CC1Cl | 370 ± 3 | 108 ± 2 |
| O=C=C=CCC(F)Cl | 457 ± 2 | 104 ± 2 |

C=C=CF.NN

| product | barrier (kJ/mol) | reaction energy (kJ/mol) |
|---|---|---|
| [CH2-]/C(=C\F)[NH2+]N | 121 ± 2 | 94 ± 2 |

COCCC(O)NC(C)=O

| product | barrier (kJ/mol) | reaction energy (kJ/mol) |
|---|---|---|
| CC(=N)O.COCCC=O | 128 ± 3 | 113 ± 3 |
| COCCC([OH2+])/N=C(/C)[O-] | 209 ± 3 | 198 ± 3 |
| COCC/C=N/C(C)=O.O | 258 ± 3 | 101 ± 3 |
| C=C(O)NC(O)CCOC | 282 ± 3 | 109 ± 3 |
| C=CC(O)NC(C)=O.CO | 316 ± 3 | 78 ± 3 |
| C.COCCC(O)N=C=O | 368 ± 3 | 83 ± 3 |
| CO[C]C[C@@H](O)N[C@H](C)O | 379 ± 3 | 293 ± 3 |
| CC(=O)/N=C/O.CCOC | 440 ± 3 | 93 ± 3 |

C=C=COc1ccccc1.[SiH4]

| product | barrier (kJ/mol) | reaction energy (kJ/mol) |
|---|---|---|
| C=CC([SiH3])Oc1ccccc1 | 194 ± 3 | -170 ± 3 |
| C=C=CO[C@H]1C=C[C@H]([SiH3])C=C1 | 206 ± 3 | 16 ± 3 |
| C=C=COC1=CC([SiH3])C=CC1 | 209 ± 3 | 10 ± 3 |
| C=C=COC1([SiH3])C=CCC=C1 | 210 ± 3 | 35 ± 3 |
| C=C=COC1=CCC=CC1[SiH3] | 210 ± 3 | 11 ± 3 |